Calculated reactions, lowest barriers found (gas phase, no zero-point energy; reactants and products apart; closed-shell steps only)

# CN=[N+]=[N-].CSC(=O)CCC(C)=O

| product | reaction energy (kJ/mol) | barrier (kJ/mol) | kind |
|---|---|---|---|
| CSC(=O)CCC1(C)ON=NN1C | 26 ± 4 | 105 ± 4 | [3+2] cycloaddition |
| CSC1(CCC(C)=O)N=NN(C)O1 | 96 ± 4 | 177 ± 4 | [3+2] cycloaddition |
| C/N=[N+](/N=C(\[O-])CCC(C)=O)SC | 89 ± 4 | 230 ± 4 |  |

* * *

# C=COC.CSC(=O)Cc1cccs1

| product | reaction energy (kJ/mol) | barrier (kJ/mol) | kind |
|---|---|---|---|
| COC(C)O/C(=C\c1cccs1)SC | -22 ± 4 | 130 ± 4 | addition |
| CO[C@H](C)[C@H]1C=CS/C1=C/C(=O)SC | -43 ± 4 | 141 ± 4 | addition |

* * *

# C=COC.CSC(=O)CCCO

| product | reaction energy (kJ/mol) | barrier (kJ/mol) | kind |
|---|---|---|---|
| COC(C)O/C(=C\CCO)SC | 6 ± 4 | 161 ± 4 | addition |
| CSC(C)(CCCO)OCC=O | -35 ± 4 | 384 ± 9 |  |
| COCCCSC(=O)CCCO | -83 ± 4 | 404 ± 4 | addition |

* * *

# C=COC.CSC(C)=O

| product | reaction energy (kJ/mol) | barrier (kJ/mol) | kind |
|---|---|---|---|
| C=C(OC(C)OC)SC | 7 ± 3 | 167 ± 3 | addition |
| COC(CSC)C(C)=O | -49 ± 3 | 227 ± 3 |  |
| CO/C=C/C(C)(O)SC | -8 ± 3 | 280 ± 3 | addition |
| CCC(OC)SC(C)=O | -94 ± 3 | 318 ± 3 |  |

* * *

# C=COC.CSC(=O)CF

| product | reaction energy (kJ/mol) | barrier (kJ/mol) | kind |
|---|---|---|---|
| COCCO/C(=C/F)SC | 50 ± 3 | 222 ± 3 | addition |
| CO/C=C\C(O)(CF)SC | -19 ± 3 | 278 ± 3 | addition |
| COCCCSC(=O)CF | -77 ± 3 | 379 ± 3 | addition |

* * *

# C=COC.CSC(=O)CC1CO1

| product | reaction energy (kJ/mol) | barrier (kJ/mol) | kind |
|---|---|---|---|
| CO[C@H](C)O/C(=C/[C@@H]1CO1)SC | -3 ± 4 | 164 ± 4 | addition |
| CO/C=C/[C@](O)(C[C@H]1CO1)SC | -17 ± 4 | 272 ± 4 | addition |

* * *

# C=COC.COCCC(=O)SC

| product | reaction energy (kJ/mol) | barrier (kJ/mol) | kind |
|---|---|---|---|
| COCCCC(OC)C(=O)SC | -86 ± 4 | 407 ± 4 |  |

* * *

# C=COC.CSCC(=O)SC

| product | reaction energy (kJ/mol) | barrier (kJ/mol) | kind |
|---|---|---|---|
| COC(C)O/C(=C\SC)SC | 2 ± 3 | 157 ± 3 | addition |
| COCCO/C(=C\SC)SC | 35 ± 3 | 221 ± 3 | addition |
| C=CC(SC)C(=O)SC.CO | -12 ± 3 | 341 ± 3 |  |
| C=C(OC)C(O)(CSC)SC | -23 ± 3 | 351 ± 3 | addition |

* * *

# C=COC.CSC(=O)CS(C)=O

| product | reaction energy (kJ/mol) | barrier (kJ/mol) | kind |
|---|---|---|---|
| COC(C)O[S+](C)/C=C(\[O-])SC | -20 ± 4 | 141 ± 4 | addition |
| COCCO[S+](C)/C=C(/[O-])SC | 28 ± 4 | 262 ± 4 | addition |
| COCCCSC(=O)CS(C)=O | -86 ± 4 | 392 ± 4 | addition |
| COCCCS(=O)CC(=O)SC | -84 ± 4 | 395 ± 4 | addition |

* * *

# C=COC.CSC(=O)CCC#N

| product | reaction energy (kJ/mol) | barrier (kJ/mol) | kind |
|---|---|---|---|
| COC(C)N=C=CCC(=O)SC | 22 ± 4 | 183 ± 4 | addition |

* * *

# C=COC.CSC(=O)CC=O

| product | reaction energy (kJ/mol) | barrier (kJ/mol) | kind |
|---|---|---|---|
| COC(C=O)CCC(=O)SC | -94 ± 3 | 286 ± 3 |  |
| COC(CC=O)(CC=O)SC | -36 ± 3 | 334 ± 3 |  |

* * *

# C=COC.COCC(=O)SC

| product | reaction energy (kJ/mol) | barrier (kJ/mol) | kind |
|---|---|---|---|
| CO/C=C(/OCCOC)SC | 41 ± 3 | 224 ± 3 | addition |
| CO/C=C(\OCCOC)SC | 37 ± 3 | 228 ± 3 | addition |
| CCC(OC)OCC(=O)SC | -122 ± 3 | 338 ± 3 |  |
| COCC(=O)SCC(C)OC | -88 ± 3 | 353 ± 3 | addition |
| COCCCSC(=O)COC | -77 ± 3 | 404 ± 4 | addition |